Calculated reactions, lowest barriers found (gas phase, no zero-point energy; reactants and products apart; closed-shell steps only)

{
 "reactant": "OC1=C=CNCS1",
 "reactions_kcal_mol": [
  {
   "product": "O=C=C=CNCS",
   "barrier": 27,
   "reaction_energy": -15,
   "error": 1
  },
  {
   "product": "C#CC(O)=S.C=N",
   "barrier": 30,
   "reaction_energy": 15,
   "error": 1,
   "type": "retro-[4+2] cycloaddition"
  }
 ]
}

---

{
 "reactant": "CC(=O)C(PN)C(Cl)=C=C=O",
 "reactions_kcal_mol": [
  {
   "product": "C/C(O)=C\\C(Cl)=C=C=O.N=P",
   "barrier": 33,
   "reaction_energy": 39,
   "error": 1
  },
  {
   "product": "C[C@]1(O)[C@@H](C(Cl)=C=C=O)P1N",
   "barrier": 49,
   "reaction_energy": 5,
   "error": 1
  },
  {
   "product": "C=C(O)C(PN)C(Cl)=C=C=O",
   "barrier": 74,
   "reaction_energy": 12,
   "error": 1,
   "type": "[1,3] hydrogen shift"
  }
 ]
}

---

{
 "reactant": "CC1N=C1C=O.FCC(=S)Cl",
 "reactions_kcal_mol": [
  {
   "product": "C[C@H]1C(C=O)=[N+]1[C@]([S-])(Cl)CF",
   "barrier": 17,
   "reaction_energy": 11,
   "error": 1,
   "type": "addition"
  },
  {
   "product": "C[C@H]1C2=CO[C@](Cl)(CF)SN21",
   "barrier": 24,
   "reaction_energy": -6,
   "error": 1,
   "type": "[4+2] cycloaddition"
  },
  {
   "product": "CC1N=C1COS/C(Cl)=C/F",
   "barrier": 41,
   "reaction_energy": 6,
   "error": 1,
   "type": "addition"
  }
 ]
}

---

{
 "reactant": "CN[C@H](F)[C@@H](N)OC",
 "reactions_kcal_mol": [
  {
   "product": "C/N=C/C(N)OC.F",
   "barrier": 39,
   "reaction_energy": 16,
   "error": 1,
   "type": "loss of hydrogen fluoride"
  },
  {
   "product": "CN/C=C(/N)OC.F",
   "barrier": 45,
   "reaction_energy": 20,
   "error": 1,
   "type": "loss of hydrogen fluoride"
  },
  {
   "product": "CNC(F)C=N.CO",
   "barrier": 64,
   "reaction_energy": 20,
   "error": 1,
   "type": "loss of methanol"
  },
  {
   "product": "C/N=C\\F.CO[CH-][NH3+]",
   "barrier": 84,
   "reaction_energy": 88,
   "error": 1
  }
 ]
}

---

{
 "reactant": "CS[C@H]1[C@@H]2CC(=O)[C@H]1C2",
 "reactions_kcal_mol": [
  {
   "product": "CS[C@H]1C=C[C@@H]1C(C)=O",
   "barrier": 82,
   "reaction_energy": 13,
   "error": 2
  },
  {
   "product": "CS[C@@H]1C2=C(O)C[C@@H]1C2",
   "barrier": 86,
   "reaction_energy": 74,
   "error": 1,
   "type": "[1,3] hydrogen shift"
  },
  {
   "product": "CS[C@@H]1C=C[C@H]1CC=O",
   "barrier": 89,
   "reaction_energy": 19,
   "error": 1
  }
 ]
}

---

{
 "reactant": "CO[C@](C)(O)[C@H](CO)N=O",
 "reactions_kcal_mol": [
  {
   "product": "COC(C)=O.OC/C=N\\O",
   "barrier": 24,
   "reaction_energy": -16,
   "error": 1
  },
  {
   "product": "COC(C)=O.OC/C=N/O",
   "barrier": 25,
   "reaction_energy": -17,
   "error": 1
  },
  {
   "product": "C=O.COC(C)(O)/C=N/O",
   "barrier": 35,
   "reaction_energy": 5,
   "error": 1,
   "type": "loss of formaldehyde"
  },
  {
   "product": "C/C(O)=C(\\CO)N=O.CO",
   "barrier": 57,
   "reaction_energy": 9,
   "error": 1,
   "type": "loss of methanol"
  },
  {
   "product": "COC(C)(O)/C(CO)=N\\O",
   "barrier": 66,
   "reaction_energy": -12,
   "error": 1,
   "type": "[1,3] hydrogen shift"
  },
  {
   "product": "COC(C)(O)/C(CO)=N/O",
   "barrier": 69,
   "reaction_energy": -18,
   "error": 1,
   "type": "[1,3] hydrogen shift"
  }
 ]
}

---

{
 "reactant": "C=N/N=C(/N)C(=O)C(C)=O",
 "reactions_kcal_mol": [
  {
   "product": "CC(=O)C/N=N\\C(N)=C=O",
   "barrier": 58,
   "reaction_energy": 30,
   "error": 1,
   "type": "[1,5] shift of a group"
  },
  {
   "product": "NC1N=NCCC(=O)C1=O",
   "barrier": 90,
   "reaction_energy": 12,
   "error": 1
  }
 ]
}

---

{
 "reactant": "CCC[C@](F)(Cl)[C@H](O)C#N",
 "reactions_kcal_mol": [
  {
   "product": "CC/C=C(\\F)C(O)C#N.Cl",
   "barrier": 53,
   "reaction_energy": 20,
   "error": 1,
   "type": "loss of hydrogen chloride"
  },
  {
   "product": "CC/C=C(\\Cl)C(O)C#N.F",
   "barrier": 63,
   "reaction_energy": 15,
   "error": 1,
   "type": "loss of hydrogen fluoride"
  },
  {
   "product": "CC[C@@H](Cl)[C@H](F)[C@H](O)C#N",
   "barrier": 67,
   "reaction_energy": 2,
   "error": 1
  },
  {
   "product": "CC/C=C(\\F)Cl.N=C=CO",
   "barrier": 79,
   "reaction_energy": 59,
   "error": 1
  },
  {
   "product": "CCCC(F)(Cl)C=O.[C-]#[NH+]",
   "barrier": 84,
   "reaction_energy": 33,
   "error": 1
  }
 ]
}